Calculated reactions, lowest barriers found (electronic energies, gas phase; reactants and products apart; ±0.8 kcal/mol)

# C=C(O)C(=C)Cl.COC#CC=S

| product | barrier (kcal/mol) | reaction energy (kcal/mol) |
|---|---|---|
| COC#CC1CC(O)=C(Cl)CS1 | 12.1 | -41.0 |
| COC1=C(C=S)CC(O)=C(Cl)C1 | 22.3 | -76.1 |
| C=C(Cl)C(=C)OC(=C=CS)OC | 29.1 | -20.7 |

---

# C=C=CCC(C)(NC)OC

| product | barrier (kcal/mol) | reaction energy (kcal/mol) |
|---|---|---|
| C=C=CC/C(C)=N/C.CO | 49.9 | 13.9 |
| C.C=C=CC/C(=N/C)OC | 92.8 | 10.6 |